Loss of fluoromethane: 4 computed examples (electronic energies, gas phase; products apart; closed-shell steps only; machine-learned potential)

(reaction energy, barrier; kcal/mol)
CCC(O)=C=C(CF)NC>>CCC(=O)C#CNC.CF  19 ± 1  79 ± 1
CS/C=C(/N)C(C)(O)F>>C/C(O)=C(\N)C=S.CF  20 ± 1  93 ± 2
CNC(C)(F)CBr>>CC(=N)CBr.CF  22 ± 1  95 ± 1
CC(C)=C(F)C(C)C>>CC#CC(C)C.CF  39 ± 1  122 ± 1